[N-]=[N+]=NC(=O)CCl with 5 partners: lowest computed barriers found (electronic energies, gas phase; relative to separate molecules; ±0.7 kcal/mol)

- vinyl alcohol → O=C(CCl)N1N=NCC1O (barrier 17.1 kcal/mol, reaction energy -32.1 kcal/mol)
- diazomethane → [N-]=[N+]=NC1(CCl)N=NCO1 (barrier 23.1 kcal/mol, reaction energy -13.7 kcal/mol)
- phosphine → O=C(CCl)N1N=N[PH3]1 (barrier 19.5 kcal/mol, reaction energy 9.2 kcal/mol)
- furan → O=C(CCl)N1N=N[C@@H]2OC=C[C@@H]21 (barrier 27.3 kcal/mol, reaction energy -14.4 kcal/mol)
- formonitrile oxide → [N-]=[N+]=NC1(CCl)OC=NO1 (barrier 17.7 kcal/mol, reaction energy -28.3 kcal/mol)